Addition, calculated reaction energy and barrier (electronic energies, gas phase; relative to separate molecules; closed-shell steps only; from a machine-learned potential)

reaction energy, barrier in kcal/mol
C1=CCC=C1.COCCCl → CO[C@H](CCl)[C@@H]1C=CCC1: -19.9 ± 0.7, 57.8 ± 0.7
COCS.c1c[nH]cn1 → COCSC1CNC=N1: 0.0 ± 0.6, 49.0 ± 0.7
COCC=O.Nc1ccccc1 → COC[C@H](O)[C@H]1C=CC=CC1=N: 8.8 ± 0.8, 37.0 ± 0.8
COCS.c1c[nH]cn1 → COCSC1C=NCN1: 4.4 ± 0.6, 44.7 ± 0.6
COCC(=O)OC.CS → COCC(O)(OC)SC: 1.5 ± 0.6, 41.5 ± 0.6
C#N.COCN → N=CCOCN: -9.2 ± 0.4, 95.6 ± 0.5
CB1CC=CC1.NCC#CCS → CB1CCC(NCC#CCS)C1: -19.4 ± 0.8, 58.2 ± 0.8
Br.COCc1ccccc1 → COC[C@H]1C=CC=C[C@@H]1Br: 12.2 ± 0.7, 43.2 ± 0.8
CBC.COCCc1ccccc1 → COCCC1(B(C)C)C=CCC=C1: 4.7 ± 0.9, 43.5 ± 1.0
C=CCCOC.NN → COCCCCNN: -19.8 ± 0.6, 54.3 ± 0.6
COC[SiH3].Nc1ccccc1 → COC[SiH2]C1C=CCC=C1N: 2.7 ± 0.8, 47.4 ± 0.8
C=CN(C)C.COCCCl → CO[C@H](CCl)[C@@H](C)N(C)C: -18.1 ± 0.7, 75.1 ± 0.7
C=C(N)CN=O.C[SiH2]/C=N/P → C[SiH2]/C=N/PCC(N)CN=O: -23.0 ± 0.8, 51.2 ± 2.2
C=C/C=C/OC.COCOC → COC/C=C\CCOCOC: -14.2 ± 0.4, 63.3 ± 2.0
C=P.COCc1ccccc1 → C=PC1C=CC=C(COC)C1: 6.0 ± 0.8, 51.5 ± 0.9
COCOC(C)=O.P → COCOC(C)OP: -1.4 ± 0.6, 66.8 ± 0.6
C#CCOC.c1ccoc1 → COC=C=CC1C=CCO1: -7.9 ± 0.4, 55.4 ± 2.0
COCc1ccco1.CS → COCC1(SC)CC=CO1: -6.5 ± 0.7, 51.2 ± 0.7
C1=CCC=C1.COC → COCC1C=CCC1: -21.2 ± 0.3, 53.6 ± 2.0
C#[N+][O-].COCOC(F)(F)F → COC(/C=N\O)OC(F)(F)F: -32.4 ± 0.8, 54.0 ± 0.8
C=CN(C)C.COCC(=O)O → COCC(=O)OC(C)N(C)C: -15.7 ± 0.8, 11.4 ± 0.8
C1=CCC=C1.COCS(C)=O → CO[CH-][S+](C)OC1CC=CC1: 16.6 ± 0.8, 64.3 ± 0.8
C#N.COCB(O)O → COCB(O)OC=N: -4.7 ± 0.6, 64.1 ± 0.6
C=CO.COCC(C)(C)C → CO[C@H]([C@@H](C)O)C(C)(C)C: -20.2 ± 0.4, 89.4 ± 0.5
C=CO.COCS → COCSCCO: -19.6 ± 0.5, 54.2 ± 0.6